Isomers by computed energy, eV (gas phase, no zero-point energy; best shapes found; ±0.02 eV)

isomer,energy
CC(C)=NC(O)C(C)(C)C,0.00
C=C(C)NC(O)C(C)(C)C,0.05
C=C([CH2-])[NH2+]C(O)C(C)(C)C,2.48

---

isomer,energy
CS(=O)NC(N)=O,0.00
C[S+](O)/N=C(/N)[O-],0.50
CS(=O)NC(=N)O,0.58
[CH2-][S+](O)NC(N)=O,1.31